Easiest reactions found, calculated (gas phase, electronic energies; reactants and products apart; from a machine-learned potential)

From O=C1C=NCN1S
  [O-]c1c[nH]c[n+]1S   barrier 53 ± 1 kcal/mol; energy change 11 ± 1 kcal/mol
  O=C=C/N=C\NS   barrier 72 ± 1 kcal/mol; energy change 34 ± 1 kcal/mol
  OC1=C=NCN1S   barrier 81 ± 1 kcal/mol; energy change 64 ± 1 kcal/mol
  Oc1cncn1S   barrier 107 ± 1 kcal/mol; energy change 5 ± 1 kcal/mol
From CC(=O)[C@@]1(C)N[C@H](P)S1
  CC(=O)C(C)([S-])/[NH+]=C\P   barrier 28 ± 1 kcal/mol; energy change 11 ± 1 kcal/mol
  CC(=O)C(C)([S-])/[NH+]=C/P   barrier 28 ± 1 kcal/mol; energy change 14 ± 1 kcal/mol
  CC(=O)C(C)(S)NC=P   barrier 32 ± 1 kcal/mol; energy change -5 ± 1 kcal/mol
From CN1C[C@H]2C[C@@H]1C2
  C=CCN(C)C=C   barrier 49 ± 2 kcal/mol; energy change 1 ± 1 kcal/mol
  CC1C[C]N(C)C1   barrier 62 ± 1 kcal/mol; energy change 7 ± 1 kcal/mol
From CC1=C=CC2C=C2C1=O
  CC1=C2C=CC=C2C1=O   barrier 24 ± 1 kcal/mol; energy change -68 ± 1 kcal/mol
  CC#C/C=C/C=C=C=O   barrier 30 ± 1 kcal/mol; energy change -36 ± 1 kcal/mol
  C=C1C=C=C=C(C)C1=O   barrier 61 ± 1 kcal/mol; energy change -29 ± 1 kcal/mol
From CNC1CC1(O)O
  CNC(C)C(=O)O   barrier 43 ± 1 kcal/mol; energy change -38 ± 1 kcal/mol
  C/N=C/C(C)(O)O   barrier 49 ± 1 kcal/mol; energy change -22 ± 1 kcal/mol
  CNC1CC1=O.O   barrier 54 ± 1 kcal/mol; energy change 22 ± 1 kcal/mol
  CNC1C=C1O.O   barrier 84 ± 1 kcal/mol; energy change 41 ± 1 kcal/mol
From C/C=C\C(C)F.N#C[C@@H]1S[C@@H]1F
  C=C[C@@H](/N=C/[C@@H]1S[C@@H]1F)[C@@H](C)F   barrier 45 ± 1 kcal/mol; energy change -8 ± 1 kcal/mol